Calculated start, saddle point and product (gas phase, no zero-point energy; ±0.03 eV)

CC[C@@H]1CC=N[C@@H]1C → C/C=N/C/C=C/CC

Reactant (Å):
C -1.978 1.389 0.173
C -0.461 1.384 0.043
C 0.180 0.158 0.674
C 1.710 0.191 0.737
C 2.025 -1.280 0.702
N 1.077 -2.047 0.332
C -0.088 -1.203 -0.011
C -0.188 -1.149 -1.529
H -2.415 2.265 -0.304
H -2.273 1.397 1.223
H -2.420 0.503 -0.286
H -0.171 1.448 -1.008
H -0.057 2.278 0.527
H -0.186 0.070 1.702
H 2.097 0.688 1.626
H 2.148 0.691 -0.133
H 2.996 -1.694 0.954
H -0.982 -1.683 0.388
H -0.212 -2.162 -1.927
H -1.088 -0.627 -1.853
H 0.677 -0.641 -1.956

Transition state (Å), 3.81 eV above it:
C -1.540 2.672 -0.050
C -0.059 2.379 0.141
C 0.186 0.919 0.397
C 1.484 0.399 0.445
C 1.967 -0.992 0.229
N 1.239 -2.032 -0.187
C -0.048 -2.139 -0.125
C -0.753 -3.220 -0.872
H -1.715 3.726 -0.257
H -2.104 2.406 0.845
H -1.942 2.092 -0.881
H 0.491 2.705 -0.745
H 0.323 2.983 0.971
H -0.672 0.311 0.626
H 1.671 -0.216 1.473
H 2.294 1.118 0.355
H 3.030 -1.131 0.345
H -0.643 -1.522 0.541
H -1.129 -3.985 -0.188
H -1.613 -2.816 -1.406
H -0.076 -3.686 -1.582

Product (Å), at 0.83 eV:
C -1.101 2.941 -0.924
C 0.348 2.464 -0.942
C 0.484 1.044 -0.487
C 1.232 0.658 0.545
C 1.394 -0.755 1.024
N 0.654 -1.704 0.215
C -0.191 -2.434 0.815
C -1.007 -3.453 0.094
H -1.181 3.965 -1.286
H -1.509 2.902 0.086
H -1.723 2.309 -1.558
H 0.738 2.554 -1.959
H 0.964 3.107 -0.310
H -0.065 0.293 -1.045
H 1.113 -0.815 2.084
H 1.791 1.403 1.103
H 2.452 -1.023 0.959
H -0.351 -2.340 1.897
H -0.811 -4.447 0.497
H -2.070 -3.255 0.232
H -0.767 -3.440 -0.965

Changing bonds at start, saddle and product (Å; atoms numbered as listed): C3-C7 1.55, 3.11, 3.77; C4-H15 1.09, 1.21, 2.13; C5-H15 2.18, 1.50, 1.10


Cl/C(Br)=C1\CSNO1 → N=[S+]C/C([O-])=C(\Cl)Br (ring opening)

Reactant (Å):
Cl -2.430 0.246 1.662
C -1.079 1.034 0.956
Br -0.933 2.875 1.239
C -0.184 0.355 0.235
C -0.213 -1.126 -0.036
S 0.783 -1.258 -1.524
N 1.803 -0.038 -0.786
O 0.858 0.999 -0.358
H 0.241 -1.682 0.784
H -1.221 -1.485 -0.220
H 2.287 0.441 -1.545

Transition state (Å), 0.62 eV above it:
Cl -2.131 0.125 1.981
C -0.970 1.044 1.118
Br -0.902 2.868 1.501
C -0.256 0.501 0.089
C -0.346 -1.008 -0.180
S 0.907 -1.309 -1.415
N 1.938 -0.236 -0.734
O 0.524 1.196 -0.657
H -0.148 -1.547 0.745
H -1.307 -1.320 -0.585
H 2.604 0.051 -1.458

Product (Å), at 0.08 eV:
Cl -1.981 0.138 2.118
C -1.176 1.222 1.099
Br -1.363 3.027 1.426
C -0.383 0.774 -0.038
C -0.290 -0.732 -0.256
S 0.938 -1.168 -1.478
N 2.259 -0.963 -0.575
O 0.150 1.583 -0.772
H -0.034 -1.246 0.669
H -1.256 -1.110 -0.598
H 3.050 -1.160 -1.190

Changing bonds at start, saddle and product (Å; atoms numbered as listed): N7-O8 1.47, 2.02, 3.31


CCC1(F)C=CN(C)C1 → CCc1ccn(C)c1.F (loss of hydrogen fluoride)

Reactant (Å):
C 0.106 -3.017 -0.066
C 0.733 -1.689 0.329
C 0.176 -0.513 -0.447
F 0.427 -0.783 -1.815
C -1.279 -0.197 -0.280
C -1.416 1.135 -0.222
N -0.216 1.827 -0.307
C -0.072 3.051 0.449
C 0.831 0.828 -0.111
H 0.261 -3.214 -1.124
H -0.966 -3.017 0.125
H 0.545 -3.835 0.502
H 0.575 -1.497 1.391
H 1.813 -1.722 0.162
H -2.077 -0.915 -0.349
H -2.335 1.701 -0.163
H 0.837 3.564 0.143
H -0.021 2.869 1.530
H -0.916 3.707 0.245
H 1.146 0.825 0.939
H 1.696 1.011 -0.747

Transition state (Å), 1.47 eV above it:
C -0.075 -3.042 0.280
C 0.835 -1.824 0.225
C 0.111 -0.542 0.029
F 1.455 0.138 -1.750
C -1.141 -0.333 -0.487
C -1.358 1.059 -0.482
N -0.373 1.704 0.091
C -0.202 3.134 0.174
C 0.651 0.760 0.500
H -0.630 -3.158 -0.649
H -0.792 -2.967 1.097
H 0.512 -3.946 0.428
H 1.440 -1.755 1.132
H 1.529 -1.873 -0.615
H -1.799 -1.056 -0.935
H -2.193 1.602 -0.899
H 0.614 3.438 -0.477
H 0.029 3.417 1.200
H -1.121 3.624 -0.135
H 0.811 0.814 1.579
H 1.550 0.922 -0.117

Product (Å), at -0.64 eV:
C -0.177 -2.958 0.698
C 0.807 -1.872 0.273
C 0.139 -0.560 -0.000
F 2.052 1.036 -1.888
C -0.892 -0.300 -0.950
C -1.237 1.026 -0.833
N -0.475 1.586 0.153
C -0.413 2.998 0.458
C 0.369 0.633 0.656
H -0.915 -3.139 -0.082
H -0.714 -2.662 1.599
H 0.340 -3.896 0.897
H 1.559 -1.730 1.051
H 1.343 -2.203 -0.620
H -1.331 -1.006 -1.635
H -1.951 1.619 -1.377
H 0.334 3.498 -0.157
H -0.159 3.131 1.506
H -1.386 3.446 0.275
H 1.061 0.869 1.447
H 1.495 0.605 -1.282

Changing bonds at start, saddle and product (Å; atoms numbered as listed): C3-F4 1.42, 2.33, 3.13; C9-H21 1.09, 1.10, 2.24; F4-H21 2.44, 1.81, 0.93